Easiest reactions found, calculated (gas phase, electronic energies; relative to separate molecules; closed-shell steps only)

Reactant: C=C1COC(OC)CO1
Product: C=C(OC)OCC(C)=O
Barrier: 291 ± 2 kJ/mol
Reaction energy: -20 ± 2 kJ/mol

Reactant: C=C1COC(OC)CO1
Product: C=C(C)OCC(=O)OC
Barrier: 292 ± 2 kJ/mol
Reaction energy: -84 ± 2 kJ/mol

Reactant: C=C1COC(OC)CO1
Product: C=C(COC)OCC=O
Barrier: 303 ± 2 kJ/mol
Reaction energy: 34 ± 2 kJ/mol

Reactant: C=C1COC(OC)CO1
Product: C=C1COC(COC)O1
Barrier: 313 ± 2 kJ/mol
Reaction energy: 5 ± 2 kJ/mol

Reactant: C=C1COC(OC)CO1
Product: C=C(CO)O/C=C/OC
Barrier: 324 ± 2 kJ/mol
Reaction energy: 73 ± 2 kJ/mol

Reactant: C=C1COC(OC)CO1
Product: COC1CCC(=O)CO1
Barrier: 329 ± 9 kJ/mol
Reaction energy: -95 ± 2 kJ/mol

Reactant: C=C1COC(OC)CO1
Product: C#CCOC(CO)OC
Barrier: 337 ± 2 kJ/mol
Reaction energy: 120 ± 2 kJ/mol

Reactant: C=C1COC(OC)CO1
Product: C=C=COC(CO)OC
Barrier: 373 ± 2 kJ/mol
Reaction energy: 114 ± 2 kJ/mol

---

Reactant: C=C(Cl)/C=C/C.N=C(N)S
Product: C=C(Cl)CC(C)NC(N)=S
Barrier: 103 ± 3 kJ/mol
Reaction energy: -127 ± 3 kJ/mol

Reactant: C=C(Cl)/C=C/C.N=C(N)S
Product: C/C=C/C(C)(Cl)NC(N)=S
Barrier: 105 ± 3 kJ/mol
Reaction energy: -126 ± 3 kJ/mol

Reactant: C=C(Cl)/C=C/C.N=C(N)S
Product: C=C(Cl)C(CC)NC(N)=S
Barrier: 112 ± 3 kJ/mol
Reaction energy: -115 ± 3 kJ/mol

Reactant: C=C(Cl)/C=C/C.N=C(N)S
Product: C/C=C/C(Cl)CNC(N)=S
Barrier: 123 ± 3 kJ/mol
Reaction energy: -127 ± 3 kJ/mol

Reactant: C=C(Cl)/C=C/C.N=C(N)S
Product: C[C@@H]1C=C(Cl)C[C@@](N)(S)N1
Barrier: 124 ± 3 kJ/mol
Reaction energy: -102 ± 3 kJ/mol

Reactant: C=C(Cl)/C=C/C.N=C(N)S
Product: C/C=C/C(C)(Cl)NC(=N)S
Barrier: 188 ± 3 kJ/mol
Reaction energy: -66 ± 3 kJ/mol